Calculated reaction energies (electronic energies, gas phase; products apart; closed-shell steps only)

reaction, reaction energy (kcal/mol)
C=CC1(C)PCOC1=O >> C/C=C(/C)C(=O)OC=P  16 ± 1
C=CC1(C)PCOC1=O >> C=CC(C)(P=C)C(=O)O  6 ± 1
C=CC1(C)PCOC1=O >> C=C[C@@]1(C)P2CO[C@]21O  36 ± 1
C=CC1(C)PCOC1=O >> C=CC(C)(C=O)PC=O  25 ± 1
C=CC1(C)PCOC1=O >> C=C[C@@]1(C)P2CO[C@@]21O  39 ± 1
C=C(O)N=C=C=C(CN)CN >> NCC(CN)=C1[C]N=C(O)C1  12 ± 2
C=C(O)N=C=C=C(CN)CN >> CC(=O)N=C=C=C(CN)CN  -11 ± 1
FC1(N=C=S)CCNS1 >> F.[S+]#C/N=C1/CC[N-]S1  32 ± 1
FC1(N=C=S)CCNS1 >> F/C(CCN[S-])=N\C#[S+]  44 ± 2
FC1(N=C=S)CCNS1 >> FC1(/N=C/[S-])CCN=[S+]1  50 ± 1
FC1(N=C=S)CCNS1 >> F[C@@]12C[C@@H](NS1)C(S)=N2  8 ± 1
FC1(N=C=S)CCNS1 >> C=NSC(C)(F)N=C=S  11 ± 1
C=C(C)OCOCBr >> CC(=O)CCOCBr  -15 ± 1
C=C(C)OCOCBr >> CC1(C)OCOC1Br  -17 ± 1
C=C(C)OCOCBr >> C#CC.OCOCBr  32 ± 1
C=C(C)OCOCBr >> C=O.CC(=O)CCBr  -3 ± 1
C=C(C)OCOCBr >> C=C=C.OCOCBr  33 ± 1
C=C(C)OCOCBr >> C=CC.O=COCBr  0 ± 1
CC(F)/C(O)=C(/O)Br >> C/C=C(\O)C(=O)Br.F  -10 ± 1
CC(F)/C(O)=C(/O)Br >> Br.CC(F)C(O)=C=O  21 ± 1
BC#CCC >> B=C/C=C\C  10 ± 1
BC#CCC >> CCC1=CB1  -8 ± 1
BC#CCC >> BC#C.C=C  32 ± 1
C/C=N/N/C=C(\Br)SCN >> CC#N.N=CC(Br)SCN  -14 ± 1
CC1=CC(Br)C=C1F >> CC1=C(F)C=C(Br)C1  0 ± 1
CC1=CC(Br)C=C1F >> CC1=C(F)CC(Br)=C1  1 ± 1